Isomers, calculated energies in kJ/mol (gas phase, electronic energies; best shapes found; machine-learned potential, ±4 kJ/mol)

isomer,energy
NCC(Cc1ccncc1)C(N)=O,0
NC[C@H]1C[C@]2(C=CN=CC2)NC1=O,82
NC(=O)[C@H]1CN[C@@H]2C=NC=C[C@H]2C1,88
NC[C@H]1C=C2C=CN=C[C@@H]2[C@@]1(N)O,168
N=C1O[C@H]2C=NC=C[C@@H]2C[C@@H]1CN,176

---

isomer,energy
F/C=C/CC(F)F,0
FC/C=C/C(F)F,10
FC(F)[C@H]1C[C@@H]1F,35